Calculated reactions (electronic energies, gas phase; relative to separate molecules; closed-shell steps only; from a machine-learned potential)

N/C=C\C=C\CCl

| product | barrier (kcal/mol) |
|---|---|
| N=C/C=C\CCCl | 30.5 ± 0.5 |

* * *

C1[C-]2[S+]3NC123

| product | barrier (kcal/mol) |
|---|---|
| N=C1CC1=S | 25.3 ± 2.1 |

* * *

COC/C=C(\C)CC(C)=O

| product | barrier (kcal/mol) |
|---|---|
| C=CC(C)CC(C)=O.C=O | 49.9 ± 0.5 |
| C=CC(=C)CC(C)=O.CO | 62.5 ± 0.4 |

* * *

CC#C/C=C(/C)COC

| product | barrier (kcal/mol) |
|---|---|
| CC=C=C/C(C)=C/OC | 47.9 ± 0.4 |
| C=C(C)CC#CC.C=O | 52.8 ± 0.4 |
| CC=C=C/C(C)=C\OC | 55.4 ± 0.5 |
| C=C(C)C=C=C(C)OC | 75.0 ± 0.4 |

* * *

C=CC=C.P

| product | barrier (kcal/mol) |
|---|---|
| C/C=C\CP | 34.9 ± 2.0 |
| C=CCCP | 49.9 ± 0.4 |

* * *

BC.C=C/C=C/COC

| product | barrier (kcal/mol) |
|---|---|
| CBCC/C=C/COC | -3.6 ± 0.6 |
| C=CC(BC)CCOC | -1.8 ± 0.7 |
| C=C[C@H](C)[C@H]1[BH2-][O+](C)C1 | 19.2 ± 0.7 |

* * *

C=C/C=C\CC=C.c1cc[nH]c1

| product | barrier (kcal/mol) |
|---|---|
| C=CCC(CC=C)n1cccc1 | 71.0 ± 0.9 |

* * *

C/C=C\c1ccc(OC)cc1.F

| product | barrier (kcal/mol) |
|---|---|
| COc1ccc(CC(C)F)cc1 | 45.9 ± 0.8 |
| CCC(F)c1ccc(OC)cc1 | 46.8 ± 0.8 |
| CC/C=C1/C=CC(OC)=CC1F | 52.2 ± 0.9 |
| C/C=C\[C@@H]1C=C[C@](F)(OC)C=C1 | 58.3 ± 0.9 |
| C/C=C\C1=CC=C(OC)C(F)C1 | 60.9 ± 0.9 |
| COC1=CC/C(=C\C(C)F)C=C1 | 67.2 ± 1.0 |
| COC1=CC/C(=C/C(C)F)C=C1 | 73.5 ± 0.9 |

* * *

C=C/C=C\c1ccc(F)cc1.N

| product | barrier (kcal/mol) |
|---|---|
| NCC/C=C\c1ccc(F)cc1 | 51.7 ± 0.8 |
| C=CCC(N)c1ccc(F)cc1 | 57.2 ± 0.8 |

* * *

N/C=C/NC(O)O

| product | barrier (kcal/mol) |
|---|---|
| N=CCN.O=CO | 36.3 ± 0.5 |
| N/C=C/NC=O.O | 36.5 ± 0.5 |
| N/C=C/N.O=CO | 36.6 ± 0.5 |
| N[C@H]1CN[C@@H](O)O1 | 56.3 ± 0.5 |
| N/C=C/N=C/O.O | 56.6 ± 0.5 |
| NC/C=N/C(O)O | 68.7 ± 0.5 |

* * *

C=C/C=C/c1ccc(C#N)cc1.N

| product | barrier (kcal/mol) |
|---|---|
| N#Cc1ccc(/C=C/CCN)cc1 | 49.6 ± 0.9 |
| C=CC(N)Cc1ccc(C#N)cc1 | 53.4 ± 0.9 |
| C=CCC(N)c1ccc(C#N)cc1 | 57.8 ± 0.9 |
| C/C=C/C(N)c1ccc(C#N)cc1 | 69.5 ± 0.9 |

* * *

CO/C=C\C=C\NC(C)=O

| product | barrier (kcal/mol) |
|---|---|
| CO\C=C/C=C/N=C(\C)O | 47.3 ± 0.7 |
| CC(=O)NC1C=CCOC1 | 79.7 ± 2.1 |
| C.CO/C=C\C=C\N=C=O | 88.6 ± 0.7 |